Calculated reactions, lowest barriers found (electronic energies, gas phase; relative to separate molecules; products apart, ions in contact; closed-shell steps only; machine-learned potential)

reaction, barrier, reaction energy (kcal/mol)
S[C@H](Br)[C@@H]1CO1>>Br.S=CC1CO1  36.5 ± 0.4  16.7 ± 0.5
S[C@H](Br)[C@@H]1CO1>>Br.S/C=C1/CO1  48.5 ± 0.5  25.5 ± 0.4
S[C@H](Br)[C@@H]1CO1>>OC[C@H]1S[C@@H]1Br  60.7 ± 2.1  -15.4 ± 0.4
BCN(O)C(=C)S>>CC1=[N+](O)C[BH2-]S1  41.5 ± 0.5  -43.7 ± 0.5
BCN(O)C(=C)S>>O.[SH+]=C1C[BH2-]C=N1  47.8 ± 0.6  -31.3 ± 0.5
CCC(C)(C#N)CN>>C=N.CCC(C)=C=N  58.9 ± 0.6  50.1 ± 0.6
CCC(C)(C#N)CN>>C=C.CC(=C=N)CN  71.5 ± 0.6  54.5 ± 0.6
CCC(C)(C#N)CN>>CCC1(C)CNC1=N  89.3 ± 0.6  13.6 ± 0.6
CCC(C)(C#N)CN>>CCC1(C)[C]NNC1  89.8 ± 0.6  58.0 ± 0.6
CCC(C)(C#N)CN>>[C-]#[N+]CC(C)(C)CN  99.2 ± 0.6  20.8 ± 0.6
CCC(C)(C#N)CN>>C=N.CCC(C)C#N  104.5 ± 0.6  23.0 ± 0.6
Brc1ccco1.ClCOC1C=C1>>ClCO[C@H]1[C@H]2[C@@H]1[C@]1(Br)C=C[C@H]2O1  13.9 ± 0.8  -35.1 ± 0.9
Brc1ccco1.ClCOC1C=C1>>ClCOC1=C[C@H]1[C@@H]1C=CO[C@H]1Br  45.5 ± 0.8  -9.4 ± 0.8
Brc1ccco1.ClCOC1C=C1>>ClCOC1=C[C@H]1[C@H]1C=C(Br)OC1  48.6 ± 0.8  -5.3 ± 0.8
CC(=O)SC(C)[SiH2]O>>C[C@H]1[SiH2]O[C@](C)(O)S1  49.1 ± 0.6  7.7 ± 0.6
CC(=O)SC(C)[SiH2]O>>C=C[SiH2]O.CC(O)=S  54.1 ± 0.6  30.5 ± 0.6
CC(=O)SC(C)[SiH2]O>>CC(=S)OC(C)[SiH2]O  55.9 ± 0.6  15.7 ± 0.6
CC(=O)SC(C)[SiH2]O>>C=C(O)SC(C)[SiH2]O  72.7 ± 0.6  22.1 ± 0.6
CC(=O)SC(C)[SiH2]O>>C/C=[SiH]\O.CC(O)=S  79.1 ± 0.6  51.0 ± 0.6
CC(=O)SC(C)[SiH2]O>>C/C=[SiH]/O.CC(O)=S  80.3 ± 0.6  51.0 ± 0.6
NNC(P)Br>>N/[NH+]=C/P.[Br-]  17.4 ± 0.4  8.4 ± 0.4
NNC(P)Br>>[NH3+]N[C-](P)Br  63.2 ± 0.3  58.7 ± 0.4
CCC[C@H]1C[C@H]1CN>>C=C(CCC)CCN  67.0 ± 2.1  -7.4 ± 0.6
C=C(N)C(O)(C=S)CC>>C=C=N.CC/C(O)=C/S  48.0 ± 0.6  25.6 ± 0.6
C=C(N)C(O)(C=S)CC>>C=C(N)C(=O)CC.C=S  90.8 ± 0.6  14.6 ± 0.6
C=C1/C(=N\O)CCN1C(C)=N>>CC(=N)N1CCC(N=O)=C1C  30.7 ± 0.8  4.8 ± 0.8
C=C1/C(=N\O)CCN1C(C)=N>>CC#N.CC1=NCC/C1=N/O  41.6 ± 0.8  1.6 ± 0.8
C=C1/C(=N\O)CCN1C(C)=N>>C=C1NCC/C1=N/O.CC#N  65.1 ± 0.8  9.3 ± 0.8
O=C(O)CP.S=NC[C-]1C2O[S+]12>>O=C(CP)OSNC[C-]1C2O[S+]12  3.2 ± 2.2  -26.7 ± 2.2
C=C=CC(C)C(C)=S>>C#CCS/C(C)=C/C  30.7 ± 0.6  7.1 ± 0.6
C=C=CC(C)C(C)=S>>C#C[C@H]1[C@H](C)[C@@]1(C)S  35.3 ± 0.6  10.9 ± 0.6
CC#C/C(C#N)=C(/C)C=N>>CC1=C=C(C#N)C(C)=CN1  50.2 ± 0.7  -1.8 ± 0.7
CC#C/C(C#N)=C(/C)C=N>>CC=C=C(C#N)C(C)=C=N  56.5 ± 0.7  12.0 ± 0.7
CC#C/C(C#N)=C(/C)C=N>>CC1=C(C#N)C2=C(C)N2C1  95.1 ± 2.1  44.8 ± 0.7